Addition, calculated (gas phase, electronic energies; relative to separate molecules; closed-shell steps only; from a machine-learned potential)

(reaction energy; kcal/mol)
CC(=O)O.CNC → CN(C)C(C)(O)O: 0.5 ± 0.5
COCCC(=O)O.c1ccoc1 → COC/C=C(\O)OC1C=COC1: 26.1 ± 0.5
CC(C)CC(=O)O.F → CC(C)CC(O)(O)F: 2.3 ± 0.6
COCC(=O)O.c1cc[nH]c1 → COCC(O)Oc1cc[nH]c1: 14.3 ± 0.8
C#CCCC(=O)O.C=P → C#CCCC(=O)OPC: -33.0 ± 0.6
CC(=O)CCC(=O)O.CS → CSC(O)(O)CCC(C)=O: 1.5 ± 0.7
CPC(C)=S.SC1C=CC1 → CPC(=S)C[C@H]1C[C@@H](S)C1: -29.1 ± 0.7
O=C(O)CCC(=O)O.c1cc[nH]c1 → O=C(O)CCC(=O)OC1C=CNC1: 7.1 ± 0.9
C=P.O=C(O)CCC(=O)O → O=C(O)CCC(=O)OCP: -14.5 ± 0.7
CCC(=O)O.P → CCC(O)(O)P: 6.0 ± 0.4
Br.O=C(O)CC1CC1 → OC(O)(Br)CC1CC1: 4.3 ± 0.6
NN.O=C(O)CC(F)F → NNC(O)(O)CC(F)F: -5.0 ± 0.6
F.O=C(O)CS → OC(O)(F)CS: -3.0 ± 0.4
NCC(=O)O.c1ccoc1 → O=C(O)CNC1C=COC1: 0.6 ± 0.7
CC(=O)O.Nc1ccccc1 → CC(=O)OC1CC=CC=C1N: 15.6 ± 0.8
C=CC(=C)C.O=C(O)CCCO → C=C(C)[C@@H](C)[C@@H](CO)CC(=O)O: -18.1 ± 0.5
C=CN(C)C.CC(=O)CC(=O)O → CC(=O)CC(=O)OCCN(C)C: -8.9 ± 0.8
O=CCC(=O)O.c1cc[nH]c1 → O=CCC(=O)OC1C=CNC1: 8.3 ± 0.8
NN.O=C(O)CCF → NNC(O)(O)CCF: -4.4 ± 0.6
O=C(O)CO.P → OCC(O)(O)P: 1.6 ± 0.5
C#CCC(=O)O.C=COC → C#C/C=C(/O)OCCOC: 11.0 ± 0.4
N#Cc1ccc(CC(=O)O)cc1.O → N#CC1=CCC(O)(CC(=O)O)C=C1: 19.4 ± 0.9
Br.O=C(O)Cc1ccc(F)cc1 → O=C(O)CC1=CC=C(F)C(Br)C1: 10.5 ± 0.9
COCC(=O)O.c1c[nH]cn1 → O=C(O)COCC1N=CCN1: 1.9 ± 0.8
C#N.CC(=O)CCC(=O)O → CC(=O)CCC(=O)OC=N: -3.4 ± 0.7